Easiest reactions found, calculated (electronic energies, gas phase; products apart; closed-shell steps only; machine-learned potential)

Reactions of CC(=N\C(=O)[SiH3])/C(O)=C(/C)N

| product | reaction energy (kcal/mol) | barrier (kcal/mol) |
|---|---|---|
| CC(=N)/C(O)=C(/C)NC(=O)[SiH3] | -7 ± 1 | 4 ± 1 |
| C/C(N)=C(\O)C(C)/N=C1/O[SiH2]1 | +10 ± 1 | 49 ± 1 |
| C=C(N)/C(O)=C(\C)NC(=O)[SiH3] | -4 ± 1 | 74 ± 1 |

---

Reactions of C/N=C(\F)C/C(C)=C\O

| product | reaction energy (kcal/mol) | barrier (kcal/mol) |
|---|---|---|
| CN[C@]1(F)C[C@]1(C)C=O | +10 ± 1 | 22 ± 1 |
| C/N=C1/CC(C)=CO1.F | +4 ± 1 | 34 ± 1 |
| C/N=C\F.C=C(C)C=O | +20 ± 1 | 64 ± 1 |
| C=N[C@]1(F)C[C@]1(C)CO | +19 ± 1 | 65 ± 1 |

---

Reactions of C=C1NCC1NO

| product | reaction energy (kcal/mol) | barrier (kcal/mol) |
|---|---|---|
| C[C@]12NC[C@H]1NO2 | +6 ± 1 | 44 ± 1 |
| C[C@]12NC[C@H]1N2O | +9 ± 1 | 61 ± 1 |
| C=C1NCC1=N.O | -27 ± 1 | 61 ± 1 |
| C=C1NCC(O)N1 | -60 ± 1 | 72 ± 1 |

---

Reactions of C[C@]1(F)O[C@@H](O)OCS1

| product | reaction energy (kcal/mol) | barrier (kcal/mol) |
|---|---|---|
| CC(O)(F)SCOC=O | -9 ± 1 | 38 ± 1 |
| CC(F)(OC=O)SCO | +2 ± 1 | 44 ± 1 |

---

Reactions of C/N=C/N=C(/O)S

| product | reaction energy (kcal/mol) | barrier (kcal/mol) |
|---|---|---|
| CN/C=N\C(O)=S | -12 ± 1 | 1 ± 1 |
| C/N=C/NC(=O)S | -13 ± 1 | 35 ± 1 |
| C/N=C/N=C=O.S | +6 ± 1 | 47 ± 1 |

---

Reactions of CC/C=C(\C)CC(C)(N)C=O

| product | reaction energy (kcal/mol) | barrier (kcal/mol) |
|---|---|---|
| CC/C=C(\C)CC(C)=N.[C-]#[O+].[H][H] | +28 ± 1 | 70 ± 1 |
| C=C(N)C=O.CCC=C(C)C | +15 ± 1 | 91 ± 2 |
| CC/C=C(\C)CC(C)NC=O | -14 ± 1 | 97 ± 1 |